Loss of fluoromethane, calculated barrier and reaction energy (gas phase, electronic energies; products apart; closed-shell steps only; ±2 kJ/mol)

barrier, reaction energy in kJ/mol
CBN(C)C(C)(F)CN → CB/N=C(/C)CN.CF: 386, +99
CNC(F)(CBr)NN → CF.N=C(CBr)NN: 353, +60
CN1CC1(F)C(N)=O → CF.NC(=O)C1=NC1: 418, +134
CC[B-]1(CF)C[SH+]1 → CCB1CS1.CF: 164, +35
C=CCCCCF → C=CCC=C.CF: 396, +112